Lowest calculated barriers found (gas phase, no zero-point energy; products apart; machine-learned potential, ±0.03 eV)

product, barrier, reaction energy (eV)

Start: CC[C@@H](C)N(C)[C@H](O)Cl
CCC(C)N(C)C=O.Cl	0.18	-0.23
CCC(C)NC.O=CCl	1.53	0.61